Calculated reactions, lowest barriers found (gas phase, electronic energies; reactants and products apart; closed-shell steps only; machine-learned potential)

Start: C=CCCF.C=P(C)(C)C
* CP1(C)(C)CCC1CCF, barrier 29.6 ± 0.7 kcal/mol, energy change -8.9 ± 0.7 kcal/mol
* C=CCCCP(C)(C)(C)F, barrier 52.3 ± 0.7 kcal/mol, energy change -46.5 ± 0.7 kcal/mol
* C=P(C)(C)CCCCCF, barrier 89.2 ± 0.7 kcal/mol, energy change -22.2 ± 0.7 kcal/mol

Start: FCCl.O=[N+]([O-])O
* Cl.O=[N+]([O-])OCF, barrier 61.7 ± 0.5 kcal/mol, energy change -2.0 ± 0.5 kcal/mol
* ON(O)OC(F)Cl, barrier 63.0 ± 2.1 kcal/mol, energy change -0.6 ± 0.5 kcal/mol
* O=NO.[O-][Cl+]CF, barrier 76.6 ± 0.5 kcal/mol, energy change 62.0 ± 0.5 kcal/mol

Start: CF.O=[N+]([O-])O
* CO[N+](=O)[O-].F, barrier 62.9 ± 0.5 kcal/mol, energy change -5.2 ± 0.4 kcal/mol
* O=NO.OCF, barrier 86.2 ± 2.1 kcal/mol, energy change -28.8 ± 0.4 kcal/mol

Start: C=[N+](C)[O-].CP(C)CF
* C=NC.CP(C)(=O)CF, barrier 38.7 ± 0.7 kcal/mol, energy change -63.9 ± 0.6 kcal/mol

Start: C=[N+](C)[O-].FCc1ccccc1
* CN1C[C@H]2C(CF)=CC=C[C@H]2O1, barrier 22.8 ± 0.9 kcal/mol, energy change 0.5 ± 0.9 kcal/mol

Start: C=[N+](C)[O-].OCCF
* C[NH+]([O-])COCCF, barrier 58.4 ± 0.6 kcal/mol, energy change 3.5 ± 0.6 kcal/mol
* C=CO.C=NO.CF, barrier 101.7 ± 2.1 kcal/mol, energy change 11.6 ± 0.6 kcal/mol